Computed reactions and their energies (gas phase, no zero-point energy; products apart; ±2 kJ/mol)

C[C@H]1C[CH2:1][C@@:2]1(F)[Br:3] → CC1C[CH:1]=[C:2]1F.[BrH:3] (loss of hydrogen bromide): broken C1-H4, C2-Br3; formed Br3-H4; ΔE 109 kJ/mol

C[C@H:1]1[CH2:2]C[C@@:3]1(F)[Br:4] → C[CH:1]([C:3]1(F)C[CH2:2]1)[Br:4] (rearrangement): broken C1-C2, C3-Br4; formed C1-Br4, C2-C3; ΔE 28 kJ/mol

C[C@H:1]1CC[C@:2]1(Br)[F:3] → C[C:1]1=[C:2](Br)CC1.[FH:3] (loss of hydrogen fluoride): broken C1-H4, C2-F3; formed F3-H4; ΔE 72 kJ/mol

C[C@H]1C[CH2:1][C@:2]1(Br)[F:3] → CC1C[CH:1]=[C:2]1Br.[FH:3] (loss of hydrogen fluoride): broken C1-H4, C2-F3; formed F3-H4; ΔE 80 kJ/mol

C[C@H:1]1CC[C@@:2]1(F)[Br:3] → C[C:1]1=[C:2](F)CC1.[BrH:3] (loss of hydrogen bromide): broken C1-H4, C2-Br3; formed Br3-H4; ΔE 99 kJ/mol